Isomers, calculated energies in kJ/mol (electronic energies, gas phase; best shapes found)

C[C@H]1[C@@]2(C)COC[C@]1(O)O2  0
C=C[C@@]1(C)COC[C@H](O)O1  19 ± 2
C=CC(C)(C)OC(O)C=O  19 ± 2
C=CC(C)(COC)OC=O  23 ± 2
C=C/C(C)=C\OCC(O)O  39 ± 2
C=CC(C)(O)COCC=O  60 ± 2
C=CC(C)(CO)OC(=C)O  62 ± 2
C=CC(C)(O)CO/C=C/O  94 ± 2

CSC(=S)C(C)C(=O)C=N  0
CSC(=S)C(C)C(O)=C=N  91 ± 3
CS[C@@]1(S)OC(=C=N)[C@@H]1C  184 ± 3
CS[C@@]1(S)O[C@]2(C=N2)[C@@H]1C  204 ± 3
C/[S+]=C(\S)C(C)C([O-])=C=N  276 ± 9